Computed barriers and reaction energies (gas phase, no zero-point energy; products apart; closed-shell steps only)

N#[C:3][CH2:2]C1=C([CH3:1])CCNC1>>C1CC(=[CH2:1])C(=[CH2:2])CN1.N#[CH:3]
broken C1-H4, C2-C3; formed C3-H4
reaction energy 128 ± 3 kJ/mol, activation energy 260 ± 3 kJ/mol

CC1=C([CH2:1][C:2]#[N:3])CNC[CH2:4]1>>CC1=[CH:4]CNCC1=[CH2:1].[C-:2]#[NH+:3]
broken C1-C2, C4-H5; formed N3-H5
reaction energy 171 ± 3 kJ/mol, activation energy 285 ± 3 kJ/mol

CC1=[C:1](CC#N)[CH2:2][NH:3]CC1>>C/C(CC[N:3]=[CH2:2])=[CH:1]\CC#N
broken C1-C2, N3-H4; formed C1-H4
reaction energy 74 ± 3 kJ/mol, activation energy 453 ± 3 kJ/mol

CC1=C(CC#N)C[NH:1][CH2:2][CH2:3]1>>CC(=C(CC#N)C[N:1]=[CH2:2])[CH3:3]
broken N1-H4, C2-C3; formed C3-H4
reaction energy 72 ± 3 kJ/mol, activation energy 459 ± 3 kJ/mol


NC[CH2:1][S:2][CH:3](O)C=[O:4]>>NC[CH:1]=[S:2].O/[CH:3]=C/[OH:4]
broken C1-H5, S2-C3; formed O4-H5
reaction energy 155 ± 2 kJ/mol, activation energy 202 ± 2 kJ/mol

NCC[S:1][CH:2](C=O)[OH:3]>>NCC[SH:1].O=C[CH:2]=[O:3]
broken S1-C2, O3-H4; formed S1-H4
reaction energy 89 ± 2 kJ/mol, activation energy 229 ± 2 kJ/mol

NCC[S:1][CH:2](O)[CH:3]=O>>NCC[SH:1].O=[C:3]=[CH:2]O
broken S1-C2, C3-H4; formed S1-H4
reaction energy 162 ± 2 kJ/mol, activation energy 281 ± 9 kJ/mol

N[CH2:1][CH2:2][S:3]C(O)C=O>>N[CH:1]=[CH2:2].O=CC(O)[SH:3]
broken C1-H4, C2-S3; formed S3-H4
reaction energy 84 ± 2 kJ/mol, activation energy 319 ± 2 kJ/mol


O=C[C:3](Br)(N=[O:4])[CH2:2][CH3:1]>>O=C/[C:3](Br)=N\[OH:4].[CH2:1]=[CH2:2]
broken C1-H5, C2-C3; formed O4-H5
reaction energy 64 ± 2 kJ/mol, activation energy 202 ± 3 kJ/mol

CC[C:1](Br)([CH:2]=O)[N:3]=O>>CC[C:1](Br)=[C:2]=O.O=[NH:3]
broken C1-N3, C2-H4; formed N3-H4
reaction energy 122 ± 2 kJ/mol, activation energy 227 ± 2 kJ/mol

O=N[C:3](Br)(C=[O:4])[CH2:2][CH3:1]>>O=N/[C:3](Br)=C\[OH:4].[CH2:1]=[CH2:2]
broken C1-H5, C2-C3; formed O4-H5
reaction energy 117 ± 2 kJ/mol, activation energy 248 ± 2 kJ/mol


CNC1=[C:1]([CH3:2])[S:3]1>>CNC([CH:1]=[CH2:2])=[S:3]
broken C1-S3, C2-H4; formed C1-H4
reaction energy -178 ± 2 kJ/mol, activation energy 123 ± 2 kJ/mol

C[NH:1][C:2]1=[C:3](C)[S:4]1>>C[NH:1][C:3](C)=[C:2]=[S:4]
broken N1-C2, C3-S4; formed N1-C3
reaction energy -81 ± 2 kJ/mol, activation energy 138 ± 2 kJ/mol

CNC1=[C:1]([CH3:2])[S:3]1>>CNC(=[C:1]=[CH2:2])[SH:3]
broken C1-S3, C2-H4; formed S3-H4
reaction energy -35 ± 2 kJ/mol, activation energy 156 ± 2 kJ/mol

C[NH:1]C1=[C:2](C)[S:3]1>>C[N:1]1C(=[S:3])[CH:2]1C
broken N1-H4, C2-S3; formed N1-C2, C2-H4
reaction energy -64 ± 2 kJ/mol, activation energy 220 ± 2 kJ/mol